[R]C1CCC1: calculated barriers for 5 substituents R (gas phase, electronic energies; closed-shell steps only; lowest routes found; from a machine-learned potential)

R = chloromethyl: ClCC1CCC1 → C=CC(C)CCl

R,barrier / kcal/mol,reaction energy / kcal/mol
propargyl,78 ± 2,-4 ± 1
chloromethyl,79 ± 2,-4 ± 1
ethynyl,80 ± 2,-3 ± 1
chloro,80 ± 2,-4 ± 1
acetamido,82 ± 2,-4 ± 1